Loss of methane, calculated reaction energy (gas phase, electronic energies; products apart, ions in contact; closed-shell steps only)

reaction energy in kJ/mol
C=C/C(=C/O)N(C)O → C.C=C/C(C=O)=N\O: -13 ± 2
COC[S+](C)COC → C.COC[S+](C)C=O: 26 ± 2
CC(C)C(C)[SiH](C)C → C.C/[SiH]=C(\C)C(C)C: 199 ± 2
CC(=O)C[C@@H]1O[C@@H]1c1ccc(F)cc1 → C.O=C=C[C@@H]1O[C@@H]1c1ccc(F)cc1: 111 ± 4
COP(C)N(C)N → C.CO/P=[N+](\C)[NH-]: 145 ± 2
C/C=C(\CCC)C(C)O → C.C/C=C(/C=O)CCC: 22 ± 2